Calculated reactions, lowest barriers found (electronic energies, gas phase; reactants and products apart; closed-shell steps only)

C=NC(=N\C#N)/C(C)=N/C
→ C/N=C(\C)C1(N=C=N)C=N1: Ea = 379 ± 3 kJ/mol, energy change 114 ± 3 kJ/mol
→ C/N=C(C)/C=N/C=N\C#N: Ea = 450 ± 3 kJ/mol, energy change -9 ± 3 kJ/mol

* * *

F[C@@]12CC[C@@H]1C2=S
→ FC1=CC(=S)CC1: Ea = 250 ± 2 kJ/mol, energy change -203 ± 2 kJ/mol

* * *

C[SiH2]C#CCCN
→ C=C=C[SiH2]C.C=N: Ea = 220 ± 2 kJ/mol, energy change 122 ± 2 kJ/mol
→ C=CC#C[SiH2]C.N: Ea = 258 ± 2 kJ/mol, energy change 59 ± 2 kJ/mol  (loss of ammonia)
→ C=N.CC#C[SiH2]C: Ea = 319 ± 9 kJ/mol, energy change 90 ± 2 kJ/mol
→ C[SiH2]/C=C1\CCN1: Ea = 337 ± 2 kJ/mol, energy change -4 ± 2 kJ/mol
→ C[SiH2]C1=CNCC1: Ea = 351 ± 2 kJ/mol, energy change -80 ± 2 kJ/mol
→ C#CCCN.C=[SiH2]: Ea = 407 ± 2 kJ/mol, energy change 265 ± 2 kJ/mol

* * *

C=NC(=S)N(C)C#CC
→ CC#CN(C)C1=NCS1: Ea = 103 ± 3 kJ/mol, energy change 15 ± 3 kJ/mol  (ring closure (ring of 4))
→ CN=C=C(C)CN=C=S: Ea = 136 ± 3 kJ/mol, energy change -89 ± 3 kJ/mol  ([3,3] sigmatropic shift)

* * *

CC(S)C(C)(C)CC(=N)F
→ C[C@@H]1S[C@](N)(F)CC1(C)C: Ea = 159 ± 3 kJ/mol, energy change -49 ± 3 kJ/mol
→ CC(S)C(C)(C)CC#N.F: Ea = 204 ± 3 kJ/mol, energy change 6 ± 3 kJ/mol  (loss of hydrogen fluoride)
→ CC(S)C(C)(C)C=C=N.F: Ea = 252 ± 3 kJ/mol, energy change 119 ± 3 kJ/mol  (loss of hydrogen fluoride)
→ C=CC(C)(C)CC(=N)F.S: Ea = 285 ± 3 kJ/mol, energy change 87 ± 3 kJ/mol  (loss of hydrogen sulfide)
→ CC(S)C(C)(C)/C=C(/N)F: Ea = 299 ± 3 kJ/mol, energy change 44 ± 3 kJ/mol  ([1,3] hydrogen shift)
→ CC(C)CC(=N)F.CC=S: Ea = 313 ± 3 kJ/mol, energy change 85 ± 3 kJ/mol
→ C.CC(C)(C=S)CC(=N)F: Ea = 339 ± 3 kJ/mol, energy change 75 ± 3 kJ/mol  (loss of methane)
→ CC(C)C(C)(S)CC(=N)F: Ea = 354 ± 3 kJ/mol, energy change 2 ± 3 kJ/mol

* * *

C=C(C=S)CN.CCN=N
→ CC/N=[NH+]/C/C(=C/[S-])CN: Ea = 93 ± 3 kJ/mol, energy change 36 ± 9 kJ/mol  (addition)
→ C/C=N/NC(C)(C=S)CN: Ea = 149 ± 3 kJ/mol, energy change -97 ± 3 kJ/mol  (addition)
→ C=C(C=S)CNNNCC: Ea = 236 ± 9 kJ/mol, energy change 34 ± 3 kJ/mol  (addition)

* * *

C=C(C)C#N.C=C(CF)ON
→ CC(C#N)CC/C(=C/F)ON: Ea = 139 ± 3 kJ/mol, energy change -84 ± 3 kJ/mol  (addition)
→ C=C(C#N)CC(C)(CF)ON: Ea = 144 ± 3 kJ/mol, energy change -111 ± 3 kJ/mol  (addition)
→ CC1=C=NC(CF)(ON)CC1: Ea = 145 ± 9 kJ/mol, energy change 52 ± 3 kJ/mol  ([4+2] cycloaddition)
→ C=C(CF)ONC(=N)C(=C)C: Ea = 222 ± 3 kJ/mol, energy change -40 ± 3 kJ/mol  (addition)

* * *

C1=C[C@@H]2N[C@@H]2S1.Oc1co[nH]os1
→ c1o[nH]osc1O[C@H]1C[C@@H]2N[C@@H]2S1: Ea = 164 ± 4 kJ/mol, energy change -55 ± 4 kJ/mol  (addition)

* * *

[BH3-][Br+]CCOS(C)(=O)=O
→ BBr.CCOS(C)(=O)=O: Ea = 220 ± 3 kJ/mol, energy change -121 ± 3 kJ/mol
→ [BH3-][Br+]CCOS(=C)(=O)O: Ea = 295 ± 3 kJ/mol, energy change 203 ± 3 kJ/mol  ([1,3] hydrogen shift)

* * *

CC(C)C(=O)[SiH](N)CO
→ CC(C)C=O.[NH2+]=[Si-]CO: Ea = 212 ± 3 kJ/mol, energy change 146 ± 3 kJ/mol
→ CC(C)C(=O)C[SiH](N)O: Ea = 230 ± 9 kJ/mol, energy change -233 ± 3 kJ/mol
→ CC(C)C(=O)[Si](C)(N)O: Ea = 243 ± 3 kJ/mol, energy change -230 ± 3 kJ/mol
→ CC(C)[C@@]1(O)N[Si@H]1CO: Ea = 252 ± 3 kJ/mol, energy change 152 ± 3 kJ/mol
→ C=[Si](N)C(=O)C(C)C.O: Ea = 278 ± 3 kJ/mol, energy change 95 ± 3 kJ/mol  (loss of water)
→ C=CC.N[SiH2]CO.[C-]#[O+]: Ea = 295 ± 3 kJ/mol, energy change 134 ± 3 kJ/mol
→ CC(C)=C(O)[SiH](N)CO: Ea = 306 ± 3 kJ/mol, energy change 9 ± 3 kJ/mol  ([1,3] hydrogen shift)

* * *

FCNC1COC1
→ C=NC1COC1.F: Ea = 193 ± 2 kJ/mol, energy change 65 ± 2 kJ/mol  (loss of hydrogen fluoride)
→ FCNCC1CO1: Ea = 310 ± 2 kJ/mol, energy change 1 ± 2 kJ/mol
→ FCN[C-]1C[OH+]C1: Ea = 364 ± 2 kJ/mol, energy change 355 ± 2 kJ/mol  (hydrogen shift)
→ C=N.FC1COC1: Ea = 394 ± 2 kJ/mol, energy change 101 ± 2 kJ/mol

* * *

CC1(S)ONS1
→ CC(=O)S.N=S: Ea = 103 ± 9 kJ/mol, energy change -102 ± 9 kJ/mol  (retro-[2+2] cycloaddition)
→ CC(=S)SNO: Ea = 159 ± 2 kJ/mol, energy change -85 ± 2 kJ/mol
→ CC(=S)S.N=O: Ea = 166 ± 9 kJ/mol, energy change 23 ± 2 kJ/mol  (retro-[2+2] cycloaddition)